Calculated reactions, lowest barriers found (gas phase, electronic energies; products apart, ions in contact; closed-shell steps only; machine-learned potential)

reaction, barrier, reaction energy (eV)
CCO[C@H]1C=C(F)[C@H](Cl)S1 >> CC=O.F[C@H]1C=CS[C@H]1Cl  2.18 ± 0.03  +0.28 ± 0.03
CCC(Cl)OC(F)(F)F >> C/C=C\OC(F)(F)F.Cl  2.37 ± 0.03  +0.79 ± 0.03
CCC(Cl)OC(F)(F)F >> C/C=C/OC(F)(F)F.Cl  2.41 ± 0.03  +0.82 ± 0.03
CCC(Cl)OC(F)(F)F >> C/C=C\Cl.OC(F)(F)F  2.75 ± 0.03  +0.64 ± 0.03
CCC(Cl)OC(F)(F)F >> C/C=C/Cl.OC(F)(F)F  2.76 ± 0.03  +0.67 ± 0.03
CCC(Cl)OC(F)(F)F >> CCC(F)Cl.O=C(F)F  3.05 ± 0.03  +0.43 ± 0.03
CCC(Cl)OC(F)(F)F >> ClC1CC1.OC(F)(F)F  3.30 ± 0.03  +1.05 ± 0.03
CCC(Cl)OC(F)(F)F >> CC(CCl)OC(F)(F)F  3.48 ± 0.03  -0.04 ± 0.03
CCC(Cl)OC(F)(F)F >> CCC=O.FC(F)(F)Cl  4.10 ± 0.03  +0.92 ± 0.03
C=C(CC[O-])c1ccco1 >> C=C(CCO)c1[c-]cco1  0.26 ± 0.02  +0.18 ± 0.02
C=C(CC[O-])c1ccco1 >> C=C1CCOC2C=C[C-]1O2  1.30 ± 0.02  +0.91 ± 0.02
C=C(CC[O-])c1ccco1 >> C=C([CH-]CO)c1ccco1  1.41 ± 0.02  +0.21 ± 0.02
C=C(CC[O-])c1ccco1 >> C=C(C[CH-]O)c1ccco1  2.66 ± 0.02  +1.62 ± 0.02
COC(C)(CO)SC >> C=C(CO)SC.CO  2.70 ± 0.02  +0.92 ± 0.02
COC(C)(CO)SC >> C=C(CO)OC.CS  2.86 ± 0.02  +1.08 ± 0.02
COC(C)(CO)SC >> COC(C)(O)CSC  3.05 ± 0.02  -0.38 ± 0.02
COC(C)(CO)SC >> CO.CS/C(C)=C\O  3.10 ± 0.02  +0.57 ± 0.02
COC(C)(CO)SC >> CO.CS/C(C)=C/O  3.35 ± 0.02  +0.74 ± 0.02
CC(N)COCCN >> CC([NH3+])[CH-]OCCN  3.03 ± 0.02  +2.76 ± 0.03
CC(N)COCCN >> C=COCC(C)N.N  3.10 ± 0.03  +0.38 ± 0.02
CC(N)COCCN >> C/C=C/OCCN.N  3.19 ± 0.03  +0.56 ± 0.02
CC(N)COCCN >> CC(CO)NCCN  3.30 ± 0.02  -0.17 ± 0.02
CC(N)COCCN >> C.N=CCOCCN  3.73 ± 0.09  +0.74 ± 0.02
CC(N)COCCN >> CC=N.COCCN  4.54 ± 0.02  +0.83 ± 0.02
CCC(Cl)N(C)C >> C/C=C/N(C)C.Cl  1.07 ± 0.02  +0.90 ± 0.02
CCC(Cl)N(C)C >> C/C=C\N(C)C.Cl  1.22 ± 0.02  +1.06 ± 0.02
CCC(Cl)N(C)C >> CC(Cl)CN(C)C  2.61 ± 0.02  +0.24 ± 0.02
CCC(Cl)N(C)C >> CCC1CN1C.Cl  3.12 ± 0.02  +1.23 ± 0.02
CCC(Cl)N(C)C >> C/C=C/[NH+](C)C.[Cl-]  3.17 ± 0.02  +1.23 ± 0.02
CCC(Cl)N(C)C >> CC/C=N/C.CCl  3.31 ± 0.02  +0.80 ± 0.02
CCC(Cl)N(C)C >> CC/C=N\C.CCl  3.48 ± 0.02  +0.97 ± 0.02
CCC(Cl)N(C)C >> C=C.CN(C)CCl  3.56 ± 0.02  +1.23 ± 0.02
CCC(Cl)N(C)C >> CCC(C)N(C)Cl  3.79 ± 0.02  +1.01 ± 0.02
C#CN(CCBr)C1(F)CCC1 >> C=C=NC1(F)CCC1.C=CBr  2.24 ± 0.03  +0.41 ± 0.03
C#CN(CCBr)C1(F)CCC1 >> C=C=NCCBr.FC1=CCC1  2.58 ± 0.03  +0.72 ± 0.03
C#CN(CCBr)C1(F)CCC1 >> C#CN(CCBr)C(=C)F.C=C  3.28 ± 0.09  +1.25 ± 0.03
C#CN(CCBr)C1(F)CCC1 >> C#CCCC/C(F)=N\CCBr  3.67 ± 0.03  -0.67 ± 0.03
C#CN(CCBr)C1(F)CCC1 >> F[C@]12CC[C@H]([C]N1CCBr)C2  3.78 ± 0.03  -0.74 ± 0.03
CCC(Cl)B(O)O >> C/C=C\B(O)O.Cl  2.27 ± 0.02  +0.85 ± 0.02
CCC(Cl)B(O)O >> Cl.OB(O)C1CC1  2.94 ± 0.02  +1.11 ± 0.02
CCC(Cl)B(O)O >> CCC1OB1O.Cl  3.08 ± 0.02  +2.22 ± 0.02
CCC(Cl)B(O)O >> C/C=C/Cl.OBO  3.16 ± 0.02  +1.54 ± 0.02
CCC(Cl)B(O)O >> CCCCl.O=BO  3.27 ± 0.02  +1.17 ± 0.02
CCC(Cl)B(O)O >> C.C=CCl.O=BO  4.34 ± 0.02  +2.17 ± 0.02
CCC(Cl)B(O)O >> OB(O)CCCCl  4.88 ± 0.02  +0.18 ± 0.02
CCC(Cl)B(O)O >> OB1OCCC1Cl.[H][H]  5.25 ± 0.02  +1.51 ± 0.02